[1,2] shift of a group: 6 computed examples (gas phase, electronic energies; closed-shell steps only)

barrier, reaction energy in eV
O=C1C(Cl)=CC2SN12 | O=C1C(Cl)=C[S+]2[CH-]N12 | 4.85 ± 0.09 | 2.63 ± 0.03
C[C@@]1(Cl)C[C@@H]2C[C@@]21N | C[C@@]1(Cl)C[C@@H]2C[C-]2[NH2+]1 | 3.36 ± 0.09 | 2.22 ± 0.02
O=NC(F)(Cl)CO | [O-]/[N+](CO)=C(\F)Cl | 2.42 ± 0.02 | 0.22 ± 0.02
CN(C=O)C[N+](=O)[O-] | CN(C=O)CON=O | 2.15 ± 0.02 | 0.01 ± 0.02
N#CCC([O-])/C=C/[N+](=O)[O-] | N#CCC(C=O)C=[N+]([O-])[O-] | 0.49 ± 0.03 | -0.64 ± 0.03
C=C(C)CN(C=O)C[N+](=O)[O-] | C=C(C)CN(C=O)CON=O | 2.14 ± 0.03 | 0.01 ± 0.03